Calculated start, saddle point and product (gas phase, no zero-point energy; ±0.6 kcal/mol)

CSC(=O)COC(C)N → CC=N.CSC(=O)CO

20
reactant, positions in Å
C -0.23 0.84 3.84
S -0.70 -0.62 2.92
C 0.01 -0.18 1.35
O 0.62 0.84 1.18
C -0.27 -1.21 0.27
O 0.47 -1.01 -0.89
C 0.04 0.11 -1.71
C -0.36 -0.44 -3.06
N 1.06 1.10 -1.84
H 0.86 0.91 3.91
H -0.61 1.73 3.35
H -0.66 0.74 4.83
H -1.35 -1.21 0.08
H -0.01 -2.20 0.66
H -0.81 0.57 -1.21
H -0.69 0.36 -3.71
H 0.50 -0.93 -3.51
H -1.15 -1.18 -2.95
H 1.36 1.41 -0.93
H 1.86 0.72 -2.32

20
transition state, 50.8 kcal/mol above the reactant
C 0.30 0.86 4.43
S -0.59 -0.35 3.44
C 0.04 0.09 1.82
O 0.77 1.04 1.66
C -0.43 -0.86 0.72
O -0.04 -0.43 -0.51
C -0.34 0.19 -2.65
C -0.30 -0.76 -3.78
N 0.69 0.90 -2.30
H 1.32 0.54 4.61
H 0.30 1.81 3.91
H -0.23 0.96 5.38
H -1.53 -0.93 0.86
H -0.03 -1.85 1.00
H -1.27 0.41 -2.15
H -0.96 -0.43 -4.58
H 0.71 -0.89 -4.17
H -0.67 -1.72 -3.42
H 0.65 1.12 -1.30
H 1.59 0.67 -2.69

20
product, 8.4 kcal/mol relative to the reactant
C 1.03 1.34 3.88
S -0.50 0.40 3.69
C -0.54 0.34 1.92
O 0.29 0.87 1.22
C -1.70 -0.48 1.37
O -2.04 -0.14 0.07
C -0.04 -0.72 -2.96
C 0.97 -0.62 -4.06
N 0.07 -0.28 -1.77
H 1.82 0.88 3.30
H 0.88 2.36 3.55
H 1.28 1.32 4.94
H -2.57 -0.34 2.01
H -1.40 -1.54 1.46
H -0.97 -1.23 -3.20
H 0.57 -0.00 -4.87
H 1.89 -0.17 -3.70
H 1.18 -1.60 -4.47
H -1.25 -0.18 -0.50
H 0.97 0.17 -1.62

Bond lengths, start to saddle to product (Å; atoms in order): O6-C7 1.45, 2.25, 3.68; N9-H19 1.01, 1.03, 1.84; O6-H19 2.57, 1.88, 0.98